Lowest calculated barriers found (gas phase, electronic energies; products apart; closed-shell steps only)

{"reactant": "C=C(C)C1=CC1Oc1ccccc1", "reactions_ev": [{"product": "C=C(C)C1=C[C@H]1[C@@H]1C=CC=CC1=O", "reaction_energy": 0.54, "barrier": 1.66, "error": 0.02, "type": "[3,3] sigmatropic shift"}, {"product": "C=C(C)[C@]12[C@@H]3[C@@H]4C=C[C@H]1C(=C4)O[C@@H]32", "reaction_energy": 2.01, "barrier": 2.76, "error": 0.02}]}

{"reactant": "OCC1C=C1S", "reactions_ev": [{"product": "C=O.SC1=CC1", "reaction_energy": 0.9, "barrier": 1.76, "error": 0.02, "type": "loss of formaldehyde"}, {"product": "C=O.SC1C=C1", "reaction_energy": 1.01, "barrier": 2.07, "error": 0.02, "type": "loss of formaldehyde"}, {"product": "OC/C=C\\C=S", "reaction_energy": -1.36, "barrier": 2.09, "error": 0.02}, {"product": "S[C@]12C[C@H]1CO2", "reaction_energy": -0.4, "barrier": 2.16, "error": 0.02}, {"product": "OCCC=C=S", "reaction_energy": -1.25, "barrier": 2.18, "error": 0.02}, {"product": "OC[C@@H]1[C@@H]2S[C@H]12", "reaction_energy": -0.23, "barrier": 2.22, "error": 0.09}, {"product": "CO.S=C1C=C1", "reaction_energy": 0.73, "barrier": 3.25, "error": 0.02, "type": "loss of methanol"}]}

{"reactant": "CCC1=CC1[N+](=O)[O-]", "reactions_ev": [{"product": "CCC1(ON=O)C=C1", "reaction_energy": 0.31, "barrier": 1.46, "error": 0.03, "type": "[2,3] sigmatropic shift"}, {"product": "CCC1=CC1ON=O", "reaction_energy": 0.2, "barrier": 1.47, "error": 0.03, "type": "[2,3] sigmatropic shift"}, {"product": "CCc1co[n+]([O-])c1", "reaction_energy": -1.43, "barrier": 2.29, "error": 0.09, "type": "[1,3] shift of a group"}, {"product": "CCc1cc[n+]([O-])o1", "reaction_energy": -1.56, "barrier": 2.3, "error": 0.09, "type": "[1,3] shift of a group"}]}

{"reactant": "NC(=O)C1=CC1c1ccncc1", "reactions_ev": [{"product": "N=C(O)C1=CC1c1ccncc1", "reaction_energy": 0.48, "barrier": 2.09, "error": 0.04, "type": "[1,3] hydrogen shift"}, {"product": "C1=CC1c1ccncc1.N=C=O", "reaction_energy": 0.78, "barrier": 3.34, "error": 0.04, "type": "loss of isocyanic acid"}, {"product": "NC1=C2[C@H]3[C@@H]2[C@]32C=CN=C[C@H]2O1", "reaction_energy": 3.34, "barrier": 3.99, "error": 0.04}]}

{"reactant": "CN(C)C1=CC1C(N)=O", "reactions_ev": [{"product": "C[N+](C)=C1CC1C(=N)[O-]", "reaction_energy": 1.07, "barrier": 1.45, "error": 0.03, "type": "[1,4] hydrogen shift"}, {"product": "CN(C)C1=CC1C(=N)O", "reaction_energy": 0.51, "barrier": 2.01, "error": 0.03, "type": "[1,3] hydrogen shift"}, {"product": "CN(C)C1=CC/1=C(\\N)O", "reaction_energy": 1.53, "barrier": 3.06, "error": 0.03, "type": "[1,3] hydrogen shift"}]}

{"reactant": "COC(=O)C1C=C1P(C)C", "reactions_ev": [{"product": "COC(=O)/C=C/C#P(C)C", "reaction_energy": 0.75, "barrier": 1.46, "error": 0.03, "type": "ring opening"}, {"product": "COC(=O)/C=C\\C#P(C)C", "reaction_energy": 0.71, "barrier": 2.0, "error": 0.09, "type": "ring opening"}, {"product": "CP(C)[C@]12COC(=O)[C@H]1C2", "reaction_energy": -1.57, "barrier": 3.3, "error": 0.03}, {"product": "CO/C(O)=C1C=C\\1P(C)C", "reaction_energy": 1.8, "barrier": 3.52, "error": 0.03, "type": "[1,3] hydrogen shift"}, {"product": "CO/C(O)=C1C=C/1P(C)C", "reaction_energy": 1.82, "barrier": 3.52, "error": 0.03, "type": "[1,3] hydrogen shift"}, {"product": "CO[C@]1(O)CP(C)C2=C[C@H]21", "reaction_energy": 1.11, "barrier": 3.54, "error": 0.03}]}

{"reactant": "C#CC1=CC1O", "reactions_ev": [{"product": "C#C/C=C/C=O", "reaction_energy": -1.75, "barrier": 1.37, "error": 0.01}, {"product": "C=C=C=CC=O", "reaction_energy": -1.41, "barrier": 1.56, "error": 0.01}, {"product": "C#CC(=C)C=O", "reaction_energy": -1.68, "barrier": 1.62, "error": 0.01}, {"product": "OC=C=C1C=C1", "reaction_energy": 0.36, "barrier": 3.1, "error": 0.01, "type": "[1,5] shift of a group"}]}

{"reactant": "CC(=O)CC1=CC1", "reactions_ev": [{"product": "C=C/C=C\\C(C)=O", "reaction_energy": -1.51, "barrier": 2.62, "error": 0.01}, {"product": "C=C1CC1.C=C=O", "reaction_energy": 0.63, "barrier": 2.64, "error": 0.09, "type": "loss of ketene"}, {"product": "C/C(O)=C\\C1=CC1", "reaction_energy": 0.16, "barrier": 2.68, "error": 0.01, "type": "[1,3] hydrogen shift"}, {"product": "C[C@H]1C=C2C[C@H]2O1", "reaction_energy": 0.9, "barrier": 3.2, "error": 0.01}, {"product": "C[C@H]1C=C2C[C@@H]2O1", "reaction_energy": 0.92, "barrier": 3.25, "error": 0.09}, {"product": "C[C@H]1CC2=C[C@@H]2O1", "reaction_energy": 0.85, "barrier": 3.26, "error": 0.01}]}

{"reactant": "Fc1ccc(C2C=C2)cc1", "reactions_ev": [{"product": "FC12C=CC=C(C=C1)C=C2", "reaction_energy": 1.53, "barrier": 3.61, "error": 0.03, "type": "[1,5] shift of a group"}, {"product": "FC1=C[C@H]2C3=C[C@@H]1[C@@H]1[C@H]3[C@@H]12", "reaction_energy": 3.4, "barrier": 4.28, "error": 0.09}, {"product": "FC1=CCC(=C2C=C2)C=C1", "reaction_energy": 1.48, "barrier": 4.37, "error": 0.09, "type": "hydrogen shift"}, {"product": "Fc1ccc(C2=CC2)cc1", "reaction_energy": -0.17, "barrier": 4.39, "error": 0.09, "type": "[1,3] hydrogen shift"}]}

{"reactant": "CSC1C=C1c1ccc(F)cc1", "reactions_ev": [{"product": "C=S.Fc1ccc(C2=CC2)cc1", "reaction_energy": 1.24, "barrier": 1.69, "error": 0.04}, {"product": "C=S.Fc1ccc(C2C=C2)cc1", "reaction_energy": 1.41, "barrier": 2.05, "error": 0.04}, {"product": "CSC1=CC/1=C1\\C=CC(F)=CC1", "reaction_energy": 1.41, "barrier": 3.36, "error": 0.04, "type": "hydrogen shift"}]}

{"reactant": "CSC1C=C1CN", "reactions_ev": [{"product": "C=S.NCC1=CC1", "reaction_energy": 1.24, "barrier": 1.81, "error": 0.02}, {"product": "C=S.NCC1C=C1", "reaction_energy": 1.36, "barrier": 1.93, "error": 0.02}, {"product": "CS.NC=C1C=C1", "reaction_energy": 1.36, "barrier": 2.4, "error": 0.02, "type": "loss of methanethiol"}]}

{"reactant": "CC(=O)C1C=C1c1ccc(C)cc1", "reactions_ev": [{"product": "Cc1ccc([C@]23CC(=O)[C@H]2C3)cc1", "reaction_energy": -0.62, "barrier": 2.36, "error": 0.09}, {"product": "CC(=O)C1C=C(C)C=CC1=C1C=C1", "reaction_energy": 1.73, "barrier": 3.6, "error": 0.04, "type": "[1,5] shift of a group"}]}